Loss of hydrogen chloride, calculated reaction energy (gas phase, no zero-point energy; relative to the pair in contact; products in contact; ±2 kJ/mol)

reaction energy in kJ/mol
Fc1ccc(CCl)cc1.[OH3+] → Cl.O.[CH2+]c1ccc(F)cc1: 2
ClCc1ccco1.[OH3+] → C=C1C=CC=[O+]1.Cl.O: 14
CC(=O)CCCl.[Cl-] → C=CC(C)=O.Cl.[Cl-]: 6
C#CCCCl.[Br-] → C#CC=C.Cl.[Br-]: 21
ClCCc1ccccc1.[Br-] → C=Cc1ccccc1.Cl.[Br-]: 24
ClCCCl.[Br-] → C=CCl.Cl.[Br-]: 29
CC(=O)NCCl.[Br-] → C=NC(C)=O.Cl.[Br-]: 83
OCCCl.[Br-] → C=CO.Cl.[Br-]: -24